Isomers, calculated energies in kcal/mol (gas phase, no zero-point energy; best shapes found; ±0.6 kcal/mol)

isomer,energy
C[C@H]1C[C@@H](C)[C@H](F)C1=O,0.0
C[C@H]1C=C[C@@H](C)[C@]1(O)F,2.8
C=C1CC[C@H](C)[C@@]1(O)F,3.6
CCC[C@H]1C[C@H]1C(=O)F,6.9
CC(CC1CC1)C(=O)F,8.1
C[C@H]1C[C@H]2C[C@H]2[C@]1(O)F,10.7
C[C@H]1C[C@H]2C[C@@H](O)[C@]21F,36.5